Calculated reactions, lowest barriers found (gas phase, no zero-point energy; reactants and products apart; closed-shell steps only; machine-learned potential)

reaction, reaction energy, barrier (kcal/mol)
C/C=C1/NN1C.N=CCC1=CN1 >> C/C=C(\[N-]C)NC1(CC=N)C=[NH+]1  -33.4 ± 2.2  20.5 ± 0.9
CC(O)CN(C)C#N >> CC1CN(C)C(=N)O1  -16.4 ± 0.6  59.3 ± 0.6
CC(O)CN(C)C#N >> C=C(C)O.CN=C=N  19.1 ± 0.6  60.0 ± 0.6
CC(O)CN(C)C#N >> CC1CN(C)[C]NO1  50.6 ± 0.6  70.9 ± 0.6
CC(O)CN(C)C#N >> C/C=C/N(C)C#N.O  11.8 ± 0.6  72.4 ± 0.6
CC(O)CN(C)C#N >> C=CCN(C)C#N.O  16.9 ± 0.6  73.0 ± 0.6
CC(O)CN(C)C#N >> C=C(C)O.CNC#N  15.5 ± 0.6  83.1 ± 0.6
CC(O)CN(C)C#N >> CC=O.CN(C)C#N  16.2 ± 0.6  100.6 ± 0.6
C[C@H]1CS[C@H](C)[C@@]1(F)S >> C[C@H]1CS[C@H](C)C1=S.F  9.6 ± 0.6  42.9 ± 0.6
C[C@H]1CS[C@H](C)[C@@]1(F)S >> CCSCC(C)C(F)=S  14.1 ± 0.6  77.5 ± 0.6
C[C@H]1CS[C@H](C)[C@@]1(F)S >> CCCSC(C)C(F)=S  13.5 ± 0.6  79.5 ± 0.6
CC(=O)C(Cl)Br >> C[C@]1(Br)O[C@@H]1Cl  19.5 ± 0.4  54.3 ± 0.4
CC(=O)C(Cl)Br >> C[C@]1(Cl)O[C@@H]1Br  19.5 ± 0.4  59.6 ± 0.4
CC(=O)C(Cl)Br >> C/C(O)=C(\Cl)Br  7.8 ± 0.4  65.8 ± 0.4
CC(=O)C(Cl)Br >> C/C(=C/Br)OCl  53.0 ± 0.4  71.9 ± 2.2
CC(=O)C(Cl)Br >> C=C(O)C(Cl)Br  10.8 ± 0.4  74.0 ± 0.4
CC(=O)C(Cl)Br >> CC(Cl)C(=O)Br  -7.4 ± 0.4  84.6 ± 0.5
CC(=O)C(Cl)Br >> C=C=O.ClCBr  27.0 ± 0.4  92.5 ± 0.5
OC(O)COc1ccccc1 >> O.O=CCOc1ccccc1  12.8 ± 0.4  47.5 ± 0.4
C[C@H]([BH2-][NH2+][C@H](O)C=S)C#CCl >> BNC(O)C=S.CC=C=CCl  -3.5 ± 0.8  28.8 ± 0.8